Loss of hydrogen, calculated barrier and reaction energy (electronic energies, gas phase; products apart, ions in contact; closed-shell steps only; ±0.6 kcal/mol)

barrier, reaction energy in kcal/mol
[BH3-]O/C(C)=[O+]\CSC → BOC(=C)OCSC.[H][H]: 36.1, 17.0
C[C@H](O)[C@@H](Br)N[SiH](C)C → C[C@@H]1O[Si](C)(C)N[C@@H]1Br.[H][H]: 43.4, -11.9
CCC(C(N)=O)N(C)[SiH3] → CCC1C(=O)N[SiH2]N1C.[H][H]: 47.3, -5.9
S=C1CC=NCO1 → S=c1ccnco1.[H][H]: 52.9, 18.9
C=CC1OC[S+](C)O1 → C=CC(=O)OC[S+]=C.[H][H]: 66.2, 20.1
COC[SH+]C → CO/C=[S+]\C.[H][H]: 66.9, 15.9